Computed reactions, easiest found (gas phase, no zero-point energy; relative to the pair in contact; products in contact; from a machine-learned potential)

Reactions of C#CCO[O-].CO
* C#CC([O-])O.CO, Ea = 19 ± 1 kcal/mol, ΔE -61 ± 1 kcal/mol
* [CH-]=C(C[OH+][O-])OC, Ea = 50 ± 1 kcal/mol, ΔE 43 ± 1 kcal/mol
Reactions of C=C/C=C(\[O-])Cl.F
* C=CCC(=O)F.[Cl-], Ea = 22 ± 1 kcal/mol, ΔE -12 ± 1 kcal/mol
Reactions of C=[N+]([O-])[O-].NC=O
* C[N+](=O)[O-].N=C[O-], Ea = 20 ± 1 kcal/mol, ΔE 11 ± 1 kcal/mol
* NC([O-])C[N+](=O)[O-], Ea = 23 ± 1 kcal/mol, ΔE 21 ± 1 kcal/mol
Reactions of C=C[O-].CP(C)CBr
* C=COCP(C)C.[Br-], Ea = 13 ± 1 kcal/mol, ΔE -27 ± 1 kcal/mol
* CC=O.CP(C)[CH-]Br, Ea = 25 ± 1 kcal/mol, ΔE 20 ± 1 kcal/mol
* C=COC.C=PC.[Br-], Ea = 71 ± 1 kcal/mol, ΔE -3 ± 1 kcal/mol
Reactions of C=CCCBr.C=C[O-]
* C=CCCOC=C.[Br-], Ea = 8 ± 1 kcal/mol, ΔE -29 ± 1 kcal/mol
* C=CC=C.C=CO.[Br-], Ea = 14 ± 1 kcal/mol, ΔE -23 ± 1 kcal/mol
* C=CC=C.CC=O.[Br-], Ea = 18 ± 1 kcal/mol, ΔE -33 ± 1 kcal/mol
* C=CCCCC=O.[Br-], Ea = 41 ± 2 kcal/mol, ΔE -46 ± 1 kcal/mol
Reactions of C=C[O-].O=[N+]([O-])CBr
* C=CO.[O-][N+]([O-])=CBr, Ea = 2 ± 1 kcal/mol, ΔE -1 ± 1 kcal/mol
* C=COC[N+](=O)[O-].[Br-], Ea = 7 ± 1 kcal/mol, ΔE -30 ± 1 kcal/mol
* O=CCC[N+](=O)[O-].[Br-], Ea = 8 ± 1 kcal/mol, ΔE -55 ± 1 kcal/mol
* CC=O.[O-][N+]([O-])=CBr, Ea = 11 ± 1 kcal/mol, ΔE -11 ± 1 kcal/mol
* [O-]C1CON(CBr)O1, Ea = 23 ± 1 kcal/mol, ΔE 0 ± 1 kcal/mol